Easiest reactions found, calculated (gas phase, no zero-point energy; products apart; machine-learned potential, ±3 kJ/mol)

From C=C1OC(C)CS1
* C=CCSC(C)=O, Ea = 212 kJ/mol, ΔE = -18 kJ/mol

* * *

From C=C(C)/C(=N\C)C(=C)O
* C=C(C)C1(NC)CC1=O, Ea = 155 kJ/mol, ΔE = 115 kJ/mol
* C=NC(C(=C)O)=C(C)C, Ea = 188 kJ/mol, ΔE = 42 kJ/mol  ([1,5] hydrogen shift)
* C=C(C)/C(=N\C)C(C)=O, Ea = 277 kJ/mol, ΔE = -18 kJ/mol  ([1,3] hydrogen shift)
* C=N/C(C(=C)C)=C(\C)O, Ea = 330 kJ/mol, ΔE = 42 kJ/mol  ([1,5] hydrogen shift)
* C#C/C(=N/C)C(=C)C.O, Ea = 384 kJ/mol, ΔE = 164 kJ/mol  (loss of water)
* C.C=C=C(N=C)C(=C)O, Ea = 412 kJ/mol, ΔE = 170 kJ/mol  (loss of methane)

* * *

From CC1=C(CN=O)C1Cl
* CC1=CC1(Cl)CN=O, Ea = 119 kJ/mol, ΔE = 4 kJ/mol  ([1,3] shift of a group)
* CC1=C(/C=[NH+]\[O-])C1Cl, Ea = 187 kJ/mol, ΔE = -46 kJ/mol  ([1,2] hydrogen shift)
* C[C@]12ON=C[C@H]1[C@@H]2Cl, Ea = 237 kJ/mol, ΔE = -179 kJ/mol